Calculated reactions and barriers (electronic energies, gas phase; reactants and products apart; closed-shell steps only; from a machine-learned potential)

CC[C@H]1[C@H:1](OC)[N:2]1[OH:3]>>CCC([CH2:1]OC)[N:2]=[O:3]
broken C1-N2, O3-H4; formed C1-H4
reaction energy -18 ± 2 kJ/mol; barrier 219 ± 9 kJ/mol

CC[C@H]1[C@H:1](OC)[N:2]1[OH:3]>>CCC1[C:1](OC)=[N:2]1.[OH2:3]
broken C1-H4, N2-O3; formed O3-H4
reaction energy -82 ± 2 kJ/mol; barrier 300 ± 2 kJ/mol

CN1[CH:2](C=[CH2:1])[S:3]1.COC(N[OH:5])=[CH2:4]>>CO/C(=[NH+]/[O-:5])[CH2:4][CH2:1]/C=[CH:2]\N(C)[SH:3]
broken C2-S3, O5-H6; formed C1-C4, S3-H6
reaction energy -90 ± 4 kJ/mol; barrier 87 ± 4 kJ/mol

CN1SC1[CH:2]=[CH2:1].COC(=[CH2:3])[NH:4]O>>CO/C([CH2:3][CH2:1][CH2:2]C1SN1C)=[N:4]/O
broken N4-H5; formed C1-C3, C2-H5
reaction energy -173 ± 4 kJ/mol; barrier 125 ± 4 kJ/mol

O[C@H](C[SH:3])[C@@H](O)[c:1]1ccnc[cH:2]1>>O[C@@H]1C[S:3][C@:1]2(C=CN=C[CH2:2]2)[C@@H]1O
broken S3-H4; formed C1-S3, C2-H4
reaction energy 63 ± 4 kJ/mol; barrier 250 ± 4 kJ/mol

O[C@@H](c1ccncc1)[C@H:1]([OH:2])[CH2:3]S>>OC(c1ccncc1)/[CH:1]=[CH:3]/S.[OH2:2]
broken C1-O2, C3-H4; formed O2-H4
reaction energy 67 ± 4 kJ/mol; barrier 302 ± 4 kJ/mol

O[C@H:3](CS)[C@H:1](c1ccncc1)[OH:2]>>O/[C:3](CS)=[CH:1]\c1ccncc1.[OH2:2]
broken C1-O2, C3-H4; formed O2-H4
reaction energy 26 ± 4 kJ/mol; barrier 336 ± 4 kJ/mol

O[C@H](c1ccncc1)[C@@H:1](O)[CH2:2][SH:3]>>OC(c1ccncc1)[CH2:1]O.[CH2:2]=[S:3]
broken C1-C2, S3-H4; formed C1-H4
reaction energy 127 ± 4 kJ/mol; barrier 339 ± 4 kJ/mol

O[C@H]([C@@H](CS)[OH:1])[c:2]1ccnc[cH:3]1>>O[C@@H]1[C@@H](CS)[O:1][C@H:3]2C=NC=C[C@H:2]12
broken O1-H4; formed O1-C3, C2-H4
reaction energy 137 ± 4 kJ/mol; barrier 399 ± 4 kJ/mol

O[C@H:3](CS)[C@H:1](c1ccncc1)[OH:2]>>O[CH2:3]CS.c1cc([CH:1]=[O:2])ccn1
broken C1-C3, O2-H4; formed C3-H4
reaction energy 71 ± 4 kJ/mol; barrier 404 ± 4 kJ/mol

CC(=O)NC[C@@H:3](O)[C@H:1](c1ccccc1)[OH:2]>>CC(=O)NC[CH2:3]O.c1ccc([CH:1]=[O:2])cc1
broken C1-C3, O2-H4; formed C3-H4
reaction energy 80 ± 4 kJ/mol; barrier 416 ± 4 kJ/mol